Calculated reactions, lowest barriers found (electronic energies, gas phase; products apart; machine-learned potential)

# C[C@]12C(O)=CCN1[C@H]2CN

| product | barrier (eV) | reaction energy (eV) |
|---|---|---|
| CC1=C(O)CC=NC1CN | 1.94 ± 0.03 | -0.97 ± 0.03 |

# CC(=N)CC(=O)CC[SiH3]

| product | barrier (eV) | reaction energy (eV) |
|---|---|---|
| CC(=N)CC1CC[SiH2]O1 | 2.11 ± 0.03 | -1.37 ± 0.03 |
| CC1CC(=O)CC[SiH2]N1 | 2.28 ± 0.03 | -1.24 ± 0.03 |
| C/C(N)=C/C(=O)CC[SiH3] | 2.90 ± 0.03 | -0.39 ± 0.03 |
| CC(=N)C/C(O)=C/C[SiH3] | 3.23 ± 0.03 | +0.27 ± 0.03 |
| CC(=N)C[SiH2]CCC=O | 3.36 ± 0.03 | -0.10 ± 0.03 |
| CC#N.CC(=O)CC[SiH3] | 4.00 ± 0.03 | +0.22 ± 0.03 |
| C.N#CCC(=O)CC[SiH3] | 4.38 ± 0.03 | +0.30 ± 0.03 |

# C=CC(C)C(=O)OC(O)O

| product | barrier (eV) | reaction energy (eV) |
|---|---|---|
| C=CC(C)C(=O)O.O=CO | 0.59 ± 0.02 | +0.01 ± 0.02 |
| C=CC(C)C(=O)OC=O.O | 2.11 ± 0.02 | +0.54 ± 0.02 |
| CC1=CCOC1OC(O)O | 3.77 ± 0.09 | +0.63 ± 0.02 |

# CN[C@]1(N)CC[C@H]2C=C21

| product | barrier (eV) | reaction energy (eV) |
|---|---|---|
| C=C.CNC(N)=C1C=C1 | 2.24 ± 0.03 | +1.48 ± 0.03 |
| C=C1C=CCC1(N)NC | 2.48 ± 0.03 | -2.19 ± 0.03 |
| CN[C@]1([NH3+])[CH-]C[C@H]2C=C21 | 3.17 ± 0.03 | +2.95 ± 0.03 |